Computed reactions, easiest found (gas phase, no zero-point energy; reactants and products apart; closed-shell steps only; machine-learned potential)

reaction, barrier, reaction energy (eV)
C=C/C(C)=C\CO -> C/C=C(C)\C=C\O | 1.53 ± 0.01 | -0.27 ± 0.01
C=C/C(C)=C\CO -> CC1=CCC1CO | 1.99 ± 0.02 | 0.35 ± 0.01
C=C/C(C)=C\CO -> CC1=CCOC1C | 2.43 ± 0.01 | -0.50 ± 0.01
C=C/C(C)=C\CO -> CC1=CCOCC1 | 2.75 ± 0.01 | -0.48 ± 0.01
C=C/C(C)=C\CO -> C=C=C(C)C=C.O | 3.23 ± 0.01 | 0.93 ± 0.01
C=C/C(C)=C\CO -> C=C[C@@H](C)[C@H]1CO1 | 3.24 ± 0.01 | 0.62 ± 0.01
C=C/C(C)=C\CO -> CC1=CCCC1O | 3.40 ± 0.09 | -0.80 ± 0.01
CCN(C)SC(=N)N -> C=NCC.NC(N)=S | 2.16 ± 0.02 | 0.01 ± 0.02
CCN(C)SC(=N)N -> C/C=N\C.NC(N)=S | 2.30 ± 0.02 | -0.01 ± 0.02
CCN(C)SC(=N)N -> CCN(C)[SH+]C(=N)[NH-] | 2.57 ± 0.03 | 2.14 ± 0.02
CCN(C)SC(=N)N -> CCN(C)S.N#CN | 2.62 ± 0.03 | 0.95 ± 0.02
CCN(C)SC(=N)N -> CCN(C)SC#N.N | 3.00 ± 0.02 | 0.58 ± 0.02
CC1=C2CSNN2/C1=C(\N)Cl -> C=C1C(C)=C(C(=N)Cl)N1[NH2+][S-] | 1.33 ± 0.03 | 0.50 ± 0.03
CC1=C2CSNN2/C1=C(\N)Cl -> CC1=C2CS[N-][NH+]2/C1=C(\N)Cl | 2.60 ± 0.03 | 1.18 ± 0.03
C=C(C)NOC(=O)CN -> CC(=N)COC(=O)CN | 1.36 ± 0.03 | -1.62 ± 0.03
C=C(C)NOC(=O)CN -> CC1(OC(=O)CN)CN1 | 1.88 ± 0.03 | -0.96 ± 0.03
C=C(C)NOC(=O)CN -> CC1=NOC(O)(CN)C1 | 2.13 ± 0.03 | -0.63 ± 0.03
CNC(C)(CP)CNCN -> C=NCC(C)(CP)NC.N | 2.53 ± 0.03 | 0.55 ± 0.03
CNC(C)(CP)CNCN -> C.C/N=C(/CP)CNCN | 3.72 ± 0.09 | 0.57 ± 0.03
CNC(C)(CP)CNCN -> CN[C@@]1(C)CN[C@H]1N.CP | 4.23 ± 0.09 | 0.89 ± 0.03
CNC(C)(CP)CNCN -> C/N=C(/C)CNCN.CP | 4.31 ± 0.03 | 0.72 ± 0.03
CNC(C)(CP)CNCN -> C=NCN.CNC(C)CP | 4.36 ± 0.03 | 0.91 ± 0.03
NC1(Cl)NS1 -> N/C(Cl)=[NH+]\[S-] | 0.61 ± 0.02 | -0.58 ± 0.02
NC1(Cl)NS1 -> Cl.NC1=NS1 | 1.17 ± 0.02 | 0.54 ± 0.02
NC1(Cl)NS1 -> Cl.N=C1NS1 | 1.75 ± 0.02 | 0.72 ± 0.02
NC1(Cl)NS1 -> N=C(N)SCl | 1.78 ± 0.09 | -1.04 ± 0.02
CO[C@@]1(N)OC[C@]1(C)Cl -> COC(=N)C(C)(Cl)CO | 1.57 ± 0.03 | -0.54 ± 0.03
CO[C@@]1(N)OC[C@]1(C)Cl -> CC1(Cl)COC1=N.CO | 2.44 ± 0.03 | 0.69 ± 0.03
CCN1O[C@@H](F)C[C@@H]1C -> CCN1OC=CC1C.F | 2.40 ± 0.03 | 0.87 ± 0.03
CCN1O[C@@H](F)C[C@@H]1C -> C/C=N/[C@@H](C)C[C@@H](O)F | 2.43 ± 0.03 | -1.33 ± 0.03
CCN1O[C@@H](F)C[C@@H]1C -> CCNC(C)CC(=O)F | 2.57 ± 0.09 | -1.68 ± 0.03
C=C(C#CCl)C1=CC1O -> C=C(C#CCl)/C=C/C=O | 1.51 ± 0.03 | -1.78 ± 0.03
C=C(C#CCl)C1=CC1O -> C=C(C#CCl)C(=C)C=O | 1.58 ± 0.03 | -1.68 ± 0.03
C=C(C#CCl)C1=CC1O -> OCC(C#CCl)=C1C=C1 | 2.91 ± 0.03 | 0.40 ± 0.03
C=C(C#CCl)C1=CC1O -> C/C(C#CCl)=C1C=C/1O | 3.00 ± 0.03 | 0.13 ± 0.03
COC(C)O/C=C/CO -> C=COC.O=CCCO | 2.07 ± 0.02 | 0.40 ± 0.02
COC(C)O/C=C/CO -> C=COC(C)OC.C=O | 3.20 ± 0.02 | 0.80 ± 0.02
FCC#CBr.O=C(O)CBr -> O=C(CBr)O/C(=C/Br)CF | 1.29 ± 0.03 | -1.39 ± 0.03
FCC#CBr.O=C(O)CBr -> OC(O)(CBr)C(Br)=C=CF | 1.70 ± 0.03 | -0.28 ± 0.03
FCC#CBr.O=C(O)CBr -> O/C(=C/Br)O/C(=C/Br)CF | 1.92 ± 0.03 | -0.37 ± 0.03
FCC#CBr.O=C(O)CBr -> OC(CBr)OC(Br)=C=CF | 2.34 ± 0.03 | 0.10 ± 0.03
FCC#CBr.O=C(O)CBr -> O=C(CBr)O/C(Br)=C/CF | 2.43 ± 0.03 | -1.37 ± 0.03
C[C@@H](Cl)[C@@]1(O)CS1 -> CC(Cl)C(=O)CS | 1.38 ± 0.02 | -0.27 ± 0.02
C[C@@H](Cl)[C@@]1(O)CS1 -> C[C@@H](Cl)[C@H](O)C=S | 2.05 ± 0.02 | 0.11 ± 0.02
C[C@@H](Cl)[C@@]1(O)CS1 -> C/C(Cl)=C(/O)CS | 2.07 ± 0.02 | 0.04 ± 0.02
C[C@@H](Cl)[C@@]1(O)CS1 -> CC(Cl)/C(O)=C\S | 2.20 ± 0.02 | 0.07 ± 0.02
C[C@@H](Cl)[C@@]1(O)CS1 -> CC(Cl)/C(O)=C/S | 2.27 ± 0.09 | -0.04 ± 0.02
C[C@@H](Cl)[C@@]1(O)CS1 -> CC1CSC1=O.Cl | 2.45 ± 0.02 | -0.18 ± 0.02
C[C@@H](Cl)[C@@]1(O)CS1 -> [CH2-]/[S+]=C(\O)C(C)Cl | 2.48 ± 0.09 | 1.70 ± 0.02